Computed reactant, transition state and product (gas phase, electronic energies; ±0.6 kcal/mol)

NC/C=C/C=O.[C-]#N → N#CC(/C=C\[O-])CN (addition)

Start (Å)
C -0.92 0.07 -0.03
C -0.48 -0.19 1.21
C -1.19 0.30 2.39
O -2.31 0.80 2.40
C -0.20 -0.39 -1.26
N 0.37 0.77 -1.95
H -1.82 0.67 -0.16
H 0.46 -0.70 1.35
H -0.65 0.19 3.35
H 0.55 -1.13 -0.98
H -0.93 -0.87 -1.93
H 0.69 0.46 -2.86
H 1.24 0.99 -1.45
C 2.94 0.12 -0.20
N 2.76 -0.81 0.49

Saddle point (Å), 11.8 kcal/mol above the start
C -0.29 0.16 0.08
C -0.59 -0.55 1.22
C -1.29 0.03 2.32
O -1.73 1.18 2.40
C 0.05 -0.56 -1.20
N 0.41 0.36 -2.27
H -0.76 1.13 -0.03
H -0.23 -1.56 1.35
H -1.45 -0.65 3.17
H 0.82 -1.31 -0.98
H -0.85 -1.10 -1.50
H 0.78 -0.16 -3.05
H 1.16 0.94 -1.92
C 1.69 1.08 0.24
N 2.80 1.28 0.53

Product (Å), -12.6 kcal/mol from the start
C 0.30 0.40 0.35
C -0.16 -0.47 1.49
C -1.51 -0.48 1.79
O -2.42 0.18 1.21
C -0.03 -0.21 -1.02
N 0.36 0.69 -2.12
H -0.22 1.36 0.40
H 0.54 -1.09 2.03
H -1.79 -1.15 2.63
H 0.44 -1.20 -1.07
H -1.11 -0.33 -1.02
H 0.10 0.28 -3.00
H 1.37 0.78 -2.13
C 1.74 0.67 0.42
N 2.89 0.85 0.41

Changing bonds at start, saddle and product (Å; atoms numbered as listed): C1–C14 3.87, 2.18, 1.47